Calculated reactions, lowest barriers found (gas phase, electronic energies; products apart; closed-shell steps only; ±3 kJ/mol)

{"reactant": "CC(COSF)C(C)(C)N", "reactions_kj_mol": [{"product": "CC(C)=C(C)COSF.N", "barrier": 294, "reaction_energy": 65, "type": "loss of ammonia"}, {"product": "C=C(C)C(C)COSF.N", "barrier": 320, "reaction_energy": 67, "type": "loss of ammonia"}, {"product": "CC(C)=N.CCCOSF", "barrier": 409, "reaction_energy": 63}, {"product": "CC(C)(C)C(N)COSF", "barrier": 499, "reaction_energy": 5}]}